Computed reactions and their energies (electronic energies, gas phase; relative to separate molecules; machine-learned potential, ±0.8 kcal/mol)

# O=C1C=C(CCl)C(=O)N1.Oc1ccccc1
1. O=C1NC(=O)[C@@]2(CCl)[C@@H]3C=C[C@@H](C(O)=C3)[C@@H]12; ΔE -4.4 kcal/mol
2. O=C1NC(=O)[C@@H]([C@@]2(O)C=CC=CC2)/C1=C/Cl; ΔE 11.6 kcal/mol

* * *

# O=C1C=C(Br)C(=O)N1.Oc1ccccc1
1. O=C1NC(=O)[C@]2(Br)[C@@H]3C=C[C@@H](C=C3O)[C@H]12; ΔE -5.6 kcal/mol

* * *

# O=C1C=CC(=O)N1.Oc1ccccc1
1. O=C1NC(=O)[C@@H]2[C@H]1[C@H]1C=C[C@@H]2C(O)=C1; ΔE -4.4 kcal/mol
2. O=C1C=C[C@@]2(N1)O[C@H]1C=C[C@@H]2C(O)=C1; ΔE 32.9 kcal/mol

* * *

# C#CC1=CC(=O)NC1=O.C=P
1. O=C1NC(=O)C2CPC=C=C12; ΔE -32.5 kcal/mol
2. O=C1NC(=O)C2PCC=C=C12; ΔE -31.3 kcal/mol
3. C#CC1=CC(OPC)=NC1=O; ΔE -15.4 kcal/mol
4. C#CC12C=C(NC1=O)OPC2; ΔE 24.4 kcal/mol

* * *

# C=P.CC#CC1=CC(=O)NC1=O
1. CC1=C=C2C(=O)NC(=O)C2CP1; ΔE -29.7 kcal/mol
2. CC#CC1=CC(=O)N=C1OPC; ΔE -14.4 kcal/mol
3. CC#CC1=CC(OPC)=NC1=O; ΔE -15.2 kcal/mol
4. CC#CC1=C2NC(=O)C1PCO2; ΔE 33.1 kcal/mol
5. CC#CC1=CC(=O)N(PC)C1=O; ΔE -34.1 kcal/mol

* * *

# C=P.O=C1C=C(CCO)C(=O)N1
1. O=C1NC(=O)C(CP)/C1=C\CO; ΔE -23.1 kcal/mol
2. C=P[C@@H]1C(=O)NC(=O)[C@H]1CCO; ΔE -26.9 kcal/mol
3. CPOC1=NC(=O)C=C1CCO; ΔE -13.0 kcal/mol
4. CPOC1=NC(=O)C(CCO)=C1; ΔE -14.7 kcal/mol
5. CPOCCC1=CC(=O)NC1=O; ΔE -35.7 kcal/mol
6. O=C1NC2=CC1(CCO)CPO2; ΔE 23.1 kcal/mol
7. CPN1C(=O)C=C(CCO)C1=O; ΔE -35.1 kcal/mol
8. O=C1NC2=C(CCO)C1PCO2; ΔE 38.0 kcal/mol